Computed reactions, easiest found (gas phase, no zero-point energy; products apart; closed-shell steps only; machine-learned potential)

{"reactant": "CCC(=O)[C@H](C)[C@H](C)CC", "reactions_ev": [{"product": "C/C=C(\\O)[C@H](C)[C@H](C)CC", "barrier": 3.2, "reaction_energy": 0.49, "error": 0.02, "type": "[1,3] hydrogen shift"}, {"product": "CC=C=O.CCC(C)CC", "barrier": 3.8, "reaction_energy": 1.3, "error": 0.02}, {"product": "CC[C@H](C)[C@H](C)CC.[C-]#[O+]", "barrier": 4.41, "reaction_energy": 0.35, "error": 0.09, "type": "loss of carbon monoxide"}]}